Calculated reactions, lowest barriers found (electronic energies, gas phase; reactants and products apart; closed-shell steps only; ±0.5 kcal/mol)

reactant: NOC(N)SCCl
product: N=CSCCl.NO
barrier: 53.8 kcal/mol
reaction energy: +16.0 kcal/mol

reactant: NOC(N)SCCl
product: NC=S.NOCCl
barrier: 77.7 kcal/mol
reaction energy: +7.4 kcal/mol

reactant: C=NC1=C(C)C1.CC(Cl)(Cl)CN
product: C=N[C-]1CC1(C)[NH2+]CC(C)(Cl)Cl
barrier: 31.5 kcal/mol
reaction energy: +23.1 kcal/mol